Lowest calculated barriers found (gas phase, no zero-point energy; products apart; ±0.6 kcal/mol)

# CO[C]CC(F)(F)F
1. FC(F)(F)CC1CO1; barrier 42.0 kcal/mol, energy change -39.3 kcal/mol
2. C=C(F)F.CO[C]F; barrier 65.2 kcal/mol, energy change 22.2 kcal/mol
3. CO[C]C=C(F)F.F; barrier 78.9 kcal/mol, energy change 28.0 kcal/mol  (loss of hydrogen fluoride)

---

# CO[C]CC#N
1. N#CCC1CO1; barrier 30.7 kcal/mol, energy change -46.4 kcal/mol

---

# CO[C]CS(C)(=O)=O
1. C=S(C)(=O)O[C]OC; barrier 45.2 kcal/mol, energy change 26.1 kcal/mol  ([1,3] shift of a group)
2. CO/C=C/S(C)(=O)=O; barrier 45.4 kcal/mol, energy change -50.0 kcal/mol  ([1,2] hydrogen shift)
3. C=S(=O)(O)C[C]OC; barrier 64.9 kcal/mol, energy change 41.4 kcal/mol  ([1,3] hydrogen shift)
4. CS1(=O)(O)C[C]OC1; barrier 71.5 kcal/mol, energy change 42.3 kcal/mol